Isomers, calculated energies in kcal/mol (gas phase, no zero-point energy; best shapes found; ±0.7 kcal/mol)

isomer,energy
C=C(C)[C@@H](O)[C@@H](O)CCC(C)=O,0.0
C=C(C)[C@@H](O)[C@@H](O)C/C=C(/C)O,7.4
CC(=O)CC[C@H](O)[C@@H]1OC1(C)C,8.6

---

isomer,energy
CCCC(F)N(N)C(=O)O,0.0
NNC(F)CCCC(=O)O,5.2
NN1C(F)CCCC1(O)O,6.5
NNC(F)CCC=C(O)O,29.6